Calculated reactions (gas phase, no zero-point energy; relative to separate molecules; ±0.6 kcal/mol)

reactant: CC1=C[CH:1](C)[N:2]1[SiH2]O
product: CC(/C=[CH:1]/C)=[N:2]\[SiH2]O
bonds: broken C1–N2
barrier: 31.6 kcal/mol

reactant: CC1=[CH:1]C(C)N1[SiH2][OH:2]
product: CC1=[N+]([SiH2][O-:2])C(C)[CH2:1]1
bonds: broken O2–H3; formed C1–H3
barrier: 37.6 kcal/mol

reactant: CC1=[CH:1]C([CH3:2])[N:3]1[SiH2:4]O
product: CC1=[N:3]C([CH2:2][SiH2:4]O)[CH2:1]1
bonds: broken C2–H5, N3–Si4; formed C1–H5, C2–Si4
barrier: 69.6 kcal/mol

reactant: CC1=C[CH:1](C)[N:2]1[SiH2:3]O
product: CC1=C[C:1](C)=[N:2]1.O[SiH3:3]
bonds: broken C1–H4, N2–Si3; formed Si3–H4
barrier: 77.3 kcal/mol

reactant: C[C:1]1=[CH:2][CH:3](C)[N:4]1[SiH2]O
product: C/[CH:3]=[N:4]/[SiH2]O.C[C:1]#[CH:2]
bonds: broken C1–N4, C2–C3
barrier: 87.0 kcal/mol

* * *

reactant: C/[C:4](=C/[CH2:3][S:2][CH3:1])CO
product: C[CH:4](C=[CH2:3])CO.[CH2:1]=[S:2]
bonds: broken C1–H5, S2–C3; formed C4–H5
barrier: 44.5 kcal/mol

* * *

reactant: C=CN[CH:1]=[O:2].O=[C:3]=NC(S)=[O:4]
product: C=CN[CH:1]1[O:2][C:3](=O)N=C(S)[O:4]1
bonds: formed C1–O4, O2–C3
barrier: 18.5 kcal/mol

reactant: C=C[NH:1]C=O.O=[C:2]=NC(S)=[O:3]
product: C=C[N:1](C=O)[C:2](=O)/N=C(/S)[OH:3]
bonds: broken N1–H4; formed N1–C2, H4–O3
barrier: 19.1 kcal/mol

reactant: C=CN[CH:1]=[O:2].O=C=NC(=O)[SH:3]
product: C=CN[CH:1]([OH:2])[S:3]C(=O)N=C=O
bonds: broken S3–H4; formed C1–S3, O2–H4
barrier: 27.1 kcal/mol

reactant: O=CNC=[CH2:1].O=[C:2]=NC(S)=[O:3]
product: O=CN/C=[CH:1]/[C:2](=O)/N=C(/S)[OH:3]
bonds: broken C1–H4; formed C1–C2, H4–O3
barrier: 29.1 kcal/mol